Easiest reactions found, calculated (gas phase, electronic energies; reactants and products apart; closed-shell steps only)

reaction, barrier, reaction energy (kcal/mol)
BO.CCOS(C)(=O)=O -> CCO[SH](C)(=O)OBO | 27.6 ± 0.6 | 12.7 ± 0.7
BO.CCOS(C)(=O)=O -> CC(BO)OS(C)(=O)=O.[H][H] | 44.8 ± 0.6 | 0.9 ± 0.6
C#CC(C)Cl.CC(C)CBr -> CC(C)C/C(=C\Br)C(C)Cl | 61.5 ± 0.7 | -38.3 ± 0.7
C#CC(C)Cl.CC(C)CBr -> C=C(C(C)Cl)C(C)(C)CBr | 73.8 ± 2.1 | -36.6 ± 0.7
C#CC(C)Cl.CC(C)CBr -> C=C(C[C@@H](C)CBr)[C@@H](C)Cl | 75.5 ± 0.7 | -39.1 ± 0.7
O=C=NC(=O)S.O=NC(=O)N=S=O -> O=C=NC(=S)OC(O)(N=O)N=S=O | 17.5 ± 1.0 | 1.9 ± 0.9
O=C=NC(=O)S.O=NC(=O)N=S=O -> O=NC1(N=S=O)OC(=O)N=C(S)O1 | 17.8 ± 0.9 | -0.8 ± 0.9
C[C@H]1[C@]2(C)C[C@]12C=S -> C=CC1(C)C/C1=C/S | 27.2 ± 0.6 | 0.2 ± 0.6
C[C@H]1[C@]2(C)C[C@]12C=S -> C=C(C)/C(C=S)=C\C | 36.4 ± 0.6 | -21.9 ± 0.6
NCC1(C(=O)Cl)CCOC1 -> C=N.O/C(Cl)=C1/CCOC1 | 45.8 ± 0.7 | 41.5 ± 0.7
NCC1(C(=O)Cl)CCOC1 -> O[C@@]1(Cl)NC[C@@]12CCOC2 | 54.3 ± 0.7 | 18.1 ± 0.7
NCC1(C(=O)Cl)CCOC1 -> CN.O=C(Cl)C1=CCOC1 | 68.9 ± 0.7 | 24.8 ± 0.7
NCC1(C(=O)Cl)CCOC1 -> C=CC(CN)(CO)C(=O)Cl | 85.2 ± 0.7 | 11.2 ± 0.7
NCC1(C(=O)Cl)CCOC1 -> CC(CN)(CC=O)C(=O)Cl | 87.5 ± 2.1 | -3.6 ± 0.7
O=C1C=CC(=O)C(CF)=C1.[CH2-][S+](C)C -> C[S+](C)CC1C=C([O-])C=C(CF)C1=O | 7.8 ± 1.0 | -13.8 ± 1.0
C=C1C(S)=CN1SC -> C=C=C(S)/C=N/SC | 23.1 ± 0.6 | -9.7 ± 0.6
C=C1C(S)=CN1SC -> C=C1N=CC1S.C=S | 40.8 ± 0.6 | 13.8 ± 0.6
C=C1PCC1(C)OC#N -> CC1=C(CN=C=O)PC1 | 18.9 ± 0.6 | -22.6 ± 0.6
C=C1PCC1(C)OC#N -> C=C1PC=C1C.N=C=O | 29.2 ± 0.6 | -5.6 ± 0.6
C=C1PCC1(C)OC#N -> C=C1CPC1=C.N=C=O | 32.4 ± 0.6 | -2.6 ± 0.6
C=C1PCC1(C)OC#N -> C=C1P2CC1(C)O[C]N2 | 57.2 ± 2.1 | 8.8 ± 0.7
C=C1PCC1(C)OC#N -> C=C1P2CC1(C)OC2=N | 66.5 ± 0.7 | -13.1 ± 0.6